Loss of hydrogen cyanide: 6 computed examples (gas phase, no zero-point energy; closed-shell steps only; machine-learned potential, ±3 kJ/mol)

barrier in kJ/mol
- C=C/C=C\C(F)N=C → C#N.C=CC/C=C\F: 218
- N#C[C@@H](/N=C\N)[C@@H](Cl)N=N → C#N.N=C/N=C\C(Cl)N=N: 233
- C=NC(C#N)CC → C#N.CCC=C=N: 237
- C=NC(=O)C(C)CCC → C#N.CCCC(C)C=O: 317
- COC(C)/C(C)=C/C=N → C#N.C=C(C)C(C)OC: 320
- C[C@@H]1CCNSN[C@H]1C=N → C#N.CC1CCNSNC1: 430